Loss of hydrogen bromide, calculated barrier and reaction energy (gas phase, no zero-point energy; products apart; closed-shell steps only; ±0.5 kcal/mol)

barrier, reaction energy in kcal/mol
CC(C)(F)/N=C(\Br)NCCl → Br.CC(C)(F)N=C=NCCl: 29.4, +21.7
CCC[C@@H]1OC[C@@]1(C)Br → Br.CCCC1=C(C)CO1: 57.4, +22.7
C=NCC(C)CBr → Br.C=NCC(=C)C: 57.9, +21.4
BrCCCCBr → Br.C=CCCBr: 59.7, +22.2
C=CC(=C)Br → Br.C#CC=C: 66.0, +33.5
BrCCCCBr → Br.BrC1CCC1: 86.8, +24.5